Lowest calculated barriers found (gas phase, electronic energies; closed-shell steps only; machine-learned potential, ±0.8 kcal/mol)

From C=C1COB(C)C([SiH2]C)C1=O
  C=C1COB(C)C([SiH-]C)C1=[OH+]   ΔE 40.7 kcal/mol   activation energy 56.3 kcal/mol
  C=C1COB(C)C([SiH2]C)=C1O   ΔE 4.4 kcal/mol   activation energy 57.8 kcal/mol
  C=C(C=O)COB(C)/C=[SiH]/C   ΔE 44.3 kcal/mol   activation energy 63.6 kcal/mol
  CB1OC[C@H]2CC[SiH2][C@H]1C2=O   ΔE 19.4 kcal/mol   activation energy 105.8 kcal/mol